[3,3] sigmatropic shift: 15 computed examples (gas phase, no zero-point energy; closed-shell steps only; machine-learned potential)

barrier, reaction energy in kcal/mol
C=COC(C=C)OC(C)=O | CC(=O)O/C=C/CCC=O | 31.4 ± 0.4 | -13.6 ± 0.4
C=COC(/C=C/O)C(=O)O | O=CCC(O)/C=C/C(=O)O | 27.2 ± 0.4 | -20.6 ± 0.4
C=COC(C=C)C(C)C | CC(C)/C=C/CCC=O | 29.6 ± 0.4 | -17.0 ± 0.4
C=COC(C=C)c1ccc(Cl)cc1 | O=CCC/C=C/c1ccc(Cl)cc1 | 32.3 ± 0.9 | -20.0 ± 0.9
C=COC(/C=C/[SiH3])OC | CO/C=C/C([SiH3])CC=O | 26.4 ± 0.6 | -13.4 ± 0.6
C=COC(/C=C/[SiH3])B(O)O | O=CCC([SiH3])/C=C\B(O)O | 31.4 ± 0.7 | -20.4 ± 0.7
C=COC(N)/C=C/C(F)(F)F | N/C=C\C(CC=O)C(F)(F)F | 30.8 ± 0.8 | -16.7 ± 0.8
C=COC(/C=C\C=O)CC#N | N#CC/C=C/C(C=O)CC=O | 28.7 ± 0.8 | -16.4 ± 0.8
C=COC/C=C\C#N | C=CC(C#N)CC=O | 32.8 ± 0.6 | -13.5 ± 0.6
C=COC(/C=C/Br)P(C)C | CP(C)/C=C/C(Br)CC=O | 32.4 ± 0.7 | -21.1 ± 0.7
C=COC(/C=C/N)NC(C)=O | CC(=O)N/C=C/C(N)CC=O | 26.8 ± 0.8 | -12.6 ± 0.8
C=COC(Cl)C=C | O=CCC/C=C\Cl | 32.8 ± 0.5 | -17.1 ± 0.5
C=COC(/C=C/C(F)F)OC(F)(F)F | O=CCC(/C=C/OC(F)(F)F)C(F)F | 32.4 ± 1.0 | -15.4 ± 1.0
C=COC(N)/C=C/C(F)(F)F | N/C=C/C(CC=O)C(F)(F)F | 26.1 ± 0.8 | -17.1 ± 0.8
C/C=C/N(C=C=O)PC | C#COC(C)/C=N\PC | 62.4 ± 0.6 | 29.9 ± 0.6